Calculated reaction energies (gas phase, no zero-point energy; closed-shell steps only; machine-learned potential, ±3 kJ/mol)

reactant: C[N+:1]1([BH2-:3]C2=NC2)C(F)C[CH2:2]1
product: C[N:1](C(F)C[CH3:2])[BH:3]C1=NC1
bonds: broken N1–C2, B3–H4; formed C2–H4
reaction energy: -142 kJ/mol